Substituent effects on [R]CC#N with furan (addition), computed (electronic energies, gas phase; relative to separate molecules; lowest routes found; ±0.7 kcal/mol)

R = bromo: N#CCBr.c1ccoc1 → BrC=C=NC1C=COC1

barrier, reaction energy (kcal/mol)
- methoxymethyl  53.0  +25.7
- H  53.4  +26.8
- chloromethyl  50.3  +24.5
- fluoromethyl  50.3  +24.1
- bromo  48.8  +24.1
- chloro  48.8  +23.8
- cyclobutyl  50.6  +25.6
- difluoromethyl  49.5  +23.7